Calculated reactions, lowest barriers found (gas phase, no zero-point energy; relative to separate molecules; products apart, ions in contact; closed-shell steps only; machine-learned potential)

# CCC([SiH2]C)C(C)(C)F
→ CCC=C(C)C.C[SiH2]F: Ea = 31.6 ± 0.6 kcal/mol; ΔE = -19.6 ± 0.6 kcal/mol
→ C=C(C)C(CC)[SiH2]C.F: Ea = 53.9 ± 0.6 kcal/mol; ΔE = 15.9 ± 0.6 kcal/mol
→ CCC([SiH2]C)=C(C)C.F: Ea = 55.5 ± 0.6 kcal/mol; ΔE = 15.0 ± 0.7 kcal/mol

# COCCSC.S=C=C1NCO1
→ C=[O+]CCSC.[S-]/C=C1\NCO1: Ea = 26.9 ± 2.2 kcal/mol; ΔE = 11.0 ± 2.2 kcal/mol

# CON(C)CC#N
→ C/N=C\C#N.CO: Ea = 55.5 ± 0.5 kcal/mol; ΔE = -16.1 ± 0.5 kcal/mol
→ C/N=C/C#N.CO: Ea = 55.7 ± 0.5 kcal/mol; ΔE = -15.7 ± 0.5 kcal/mol
→ C=NCC#N.CO: Ea = 58.9 ± 0.5 kcal/mol; ΔE = -15.7 ± 0.5 kcal/mol
→ C/[NH+]=C/C#N.C[O-]: Ea = 71.7 ± 0.5 kcal/mol; ΔE = 21.2 ± 0.5 kcal/mol

# CO[C@H]1[C@](C)(ON)O[C@@]1(C)Br
→ CO[C@H](C(C)=O)[C@@](C)(Br)ON: Ea = 33.4 ± 0.8 kcal/mol; ΔE = -4.6 ± 0.8 kcal/mol
→ CC(=O)ON.CO/C=C(/C)Br: Ea = 61.4 ± 0.8 kcal/mol; ΔE = 0.2 ± 0.8 kcal/mol

# C=C(F)C(=S)CSC
→ CSCC1=C(F)CS1: Ea = 32.4 ± 0.6 kcal/mol; ΔE = 1.8 ± 0.6 kcal/mol
→ C=C(F)C(=C)S.C=S: Ea = 39.4 ± 0.6 kcal/mol; ΔE = 26.8 ± 0.6 kcal/mol
→ [CH2-][S+]1C/C(=C(\C)F)S1: Ea = 49.1 ± 2.1 kcal/mol; ΔE = 25.3 ± 0.6 kcal/mol
→ C/C(F)=C1/CSCS1: Ea = 55.6 ± 0.7 kcal/mol; ΔE = -18.6 ± 0.6 kcal/mol
→ C=C(F)/C(S)=C/SC: Ea = 58.1 ± 0.6 kcal/mol; ΔE = -3.1 ± 0.6 kcal/mol
→ CSC1S/C1=C(/C)F: Ea = 63.3 ± 2.1 kcal/mol; ΔE = 5.0 ± 0.6 kcal/mol
→ C#CC(=S)CSC.F: Ea = 80.7 ± 0.6 kcal/mol; ΔE = 27.2 ± 0.6 kcal/mol

# C/C=C(\O)NC.C=C(S)CBr
→ C/N=C(/O)[C@H](C)C[C@@H](S)CBr: Ea = 27.4 ± 0.8 kcal/mol; ΔE = -34.1 ± 0.8 kcal/mol
→ CN[C@H](O)[C@@H](C)CC(=S)CBr: Ea = 29.3 ± 0.8 kcal/mol; ΔE = -20.6 ± 0.8 kcal/mol

# CC1=NOC1O.O=C1NCC1=S
→ CC1=NOC1O.O=C1N2CC12S: Ea = 46.7 ± 0.8 kcal/mol; ΔE = 31.6 ± 0.8 kcal/mol

# COC(=O)CNN
→ C=C(O)OC.N=N: Ea = 52.0 ± 0.5 kcal/mol; ΔE = 39.0 ± 0.5 kcal/mol
→ COC(=O)C=N.N: Ea = 54.6 ± 0.5 kcal/mol; ΔE = -11.6 ± 0.5 kcal/mol
→ CN(N)CC(=O)O: Ea = 67.4 ± 0.5 kcal/mol; ΔE = -8.0 ± 0.5 kcal/mol
→ CO/C(O)=C\NN: Ea = 75.8 ± 0.5 kcal/mol; ΔE = 27.8 ± 0.5 kcal/mol